Lowest calculated barriers found (gas phase, electronic energies; products apart; closed-shell steps only)

**NC/C=C(\F)OC(O)F**
  NCCC(=O)F.O=CF   ΔE -20.1 ± 0.6 kcal/mol   barrier 23.8 ± 0.6 kcal/mol
  F.NC/C=C(\F)OC=O   ΔE 3.8 ± 0.6 kcal/mol   barrier 40.9 ± 0.6 kcal/mol
  NC/C=C(/O)F.O=CF   ΔE 6.0 ± 0.6 kcal/mol   barrier 45.2 ± 0.7 kcal/mol
  NCC=C(F)F.O=CO   ΔE 2.6 ± 0.6 kcal/mol   barrier 69.4 ± 0.7 kcal/mol
  NC/C=C(\F)OC(=O)F.[H][H]   ΔE 17.4 ± 0.6 kcal/mol   barrier 89.0 ± 0.7 kcal/mol

---

**C[C@H]1CC2=CNC(=O)[C@H]21**
  C[C@H]1CC2=CN=C(O)[C@H]21   ΔE 11.6 ± 0.6 kcal/mol   barrier 52.3 ± 0.6 kcal/mol
  C[C@H]1C[C@H]2C=[NH+]C([O-])=C12   ΔE 32.1 ± 0.7 kcal/mol   barrier 56.2 ± 0.7 kcal/mol
  CC1CC(C=N)=C1C=O   ΔE 17.0 ± 0.7 kcal/mol   barrier 62.3 ± 0.8 kcal/mol
  CC1CC2=CNC(O)=C21   ΔE 15.3 ± 0.6 kcal/mol   barrier 74.8 ± 0.6 kcal/mol

---

**C[SiH](C)C1=NCSC1**
  [C-]#[N+]CSC[SiH](C)C   ΔE 21.9 ± 0.6 kcal/mol   barrier 58.4 ± 0.6 kcal/mol
  C=NC(C=S)[SiH](C)C   ΔE 22.1 ± 0.6 kcal/mol   barrier 63.2 ± 0.6 kcal/mol
  C=N/C(=C\S)[SiH](C)C   ΔE 18.7 ± 0.6 kcal/mol   barrier 66.8 ± 0.6 kcal/mol
  C[SiH](C)[C-]1CSC=[NH+]1   ΔE 31.7 ± 0.6 kcal/mol   barrier 69.6 ± 0.6 kcal/mol
  C=C(/N=C\S)[SiH](C)C   ΔE 15.8 ± 0.6 kcal/mol   barrier 73.4 ± 0.6 kcal/mol

---

**C=C/C(O)=C/C(=O)CC(C)(C)C**
  C=CC(=O)/C=C(\O)CC(C)(C)C   ΔE 1.0 ± 0.5 kcal/mol   barrier 6.9 ± 0.5 kcal/mol

---

**CS/C(O)=C\C(=O)Cc1ccccc1**
  CS[C@]1(O)[C@H]2C=C[C@@H]3C=C2CC(=O)[C@@H]31   ΔE 65.0 ± 1.0 kcal/mol   barrier 79.8 ± 1.0 kcal/mol

---

**C=C(CC)C(=O)OCF**
  C=C(CC)C(=O)F.C=O   ΔE 18.7 ± 0.6 kcal/mol   barrier 59.5 ± 0.6 kcal/mol
  CCC(C)=C=O.O=CF   ΔE 19.4 ± 0.6 kcal/mol   barrier 61.9 ± 0.6 kcal/mol
  CC1C/C1=C(/O)OCF   ΔE 44.0 ± 0.6 kcal/mol   barrier 80.6 ± 2.1 kcal/mol
  C/C=C1/CC1(O)OCF   ΔE 46.4 ± 0.6 kcal/mol   barrier 81.8 ± 2.1 kcal/mol

---

**SCCCCC1N=CS1**
  S=C/N=C/CCCCS   ΔE -0.7 ± 0.6 kcal/mol   barrier 18.9 ± 0.7 kcal/mol
  C#N.S=CCCCCS   ΔE 10.7 ± 0.6 kcal/mol   barrier 57.2 ± 0.7 kcal/mol
  [C-]#[N+]C(S)CCCCS   ΔE 6.5 ± 0.6 kcal/mol   barrier 61.1 ± 0.6 kcal/mol
  C1=NCS1.C=CCCS   ΔE 28.0 ± 0.6 kcal/mol   barrier 62.5 ± 0.6 kcal/mol

---

**C=C(C)C1(O)C=C1PN**
  C=C(C)C(=O)/C=C/PN   ΔE -39.2 ± 0.6 kcal/mol   barrier 25.8 ± 0.7 kcal/mol
  C=C(C)C(=O)C(=C)PN   ΔE -39.9 ± 0.6 kcal/mol   barrier 34.7 ± 0.7 kcal/mol
  C=C(C)C1=CC/1=P/N.O   ΔE 10.2 ± 0.6 kcal/mol   barrier 54.0 ± 0.6 kcal/mol
  CC1(C)OC12C=C2PN   ΔE 12.9 ± 0.6 kcal/mol   barrier 67.4 ± 0.6 kcal/mol

---

**C=N/C(Br)=C/OC**
  COC=C=NCBr   ΔE 16.7 ± 0.5 kcal/mol   barrier 54.8 ± 0.5 kcal/mol
  C=NC(C)(Br)C=O   ΔE -19.3 ± 0.5 kcal/mol   barrier 74.8 ± 2.1 kcal/mol
  C=NC(Br)/C=[O+]/[CH2-]   ΔE 49.6 ± 0.5 kcal/mol   barrier 88.4 ± 2.1 kcal/mol
  C/N=C(\Br)C1CO1   ΔE -0.4 ± 0.5 kcal/mol   barrier 93.2 ± 0.5 kcal/mol

---

**CC[C@H](CBr)[C@](C)(CC)SC**
  C/C=C(\C)C(CC)CBr.CS   ΔE 18.8 ± 0.8 kcal/mol   barrier 64.8 ± 0.8 kcal/mol
  C/C=C/C(C)(CC)SC.CBr   ΔE 18.4 ± 0.8 kcal/mol   barrier 105.7 ± 0.8 kcal/mol
  CC/C=C/Br.CCC(C)SC   ΔE 22.1 ± 0.8 kcal/mol   barrier 107.2 ± 0.8 kcal/mol

---

**[BH3-]OC(=[OH+])CCC(=O)O**
  BOC(O)CCC(=O)O   ΔE -18.2 ± 0.6 kcal/mol   barrier 20.2 ± 0.6 kcal/mol
  O.[BH3-]OC1=[O+]C(=O)CC1   ΔE 23.0 ± 0.6 kcal/mol   barrier 55.7 ± 0.6 kcal/mol
  [BH3-]OC(=[OH+])CC=C(O)O   ΔE 24.0 ± 0.6 kcal/mol   barrier 73.5 ± 0.6 kcal/mol

---

**ClN1COC1**
  C=NCl.C=O   ΔE -0.5 ± 0.4 kcal/mol   barrier 50.5 ± 0.3 kcal/mol
  ClCN1CO1   ΔE 4.4 ± 0.3 kcal/mol   barrier 52.6 ± 0.6 kcal/mol